Calculated reactions (gas phase, electronic energies; relative to separate molecules; closed-shell steps only; ±3 kJ/mol)

CC(=O)NC1CC1.CP(C)C
* CP(C)CC(C)(O)NC1CC1, Ea = 296 kJ/mol